Calculated relative energies of isomers, eV (gas phase, electronic energies; best shapes found; ±0.03 eV)

| isomer | energy |
|---|---|
| O[C@]12C=C[C@@]1(Cl)CCC2 | 0.00 |
| CCC/C(Cl)=C\C=C=O | 0.14 |
| CCCC1(Cl)C=CC1=O | 0.23 |